Computed reactions and their energies (gas phase, no zero-point energy; relative to separate molecules; ±0.04 eV)

reactant: Cl[C:1](Cc1ccccc1)=[O:2].O[BH2:3]
product: O[BH:3][O:2][CH:1](Cl)Cc1ccccc1
bonds: broken B3-H4; formed C1-H4, O2-B3
reaction energy: -1.99 eV

reactant: O=C(Cl)Cc1c[cH:1]cc[cH:2]1.O[BH2:3]
product: O=C(Cl)CC1=C[CH2:1]C=C[CH:2]1[BH:3]O
bonds: broken B3-H4; formed C1-H4, C2-B3
reaction energy: 0.04 eV